Easiest reactions found, calculated (electronic energies, gas phase; reactants and products apart; closed-shell steps only; ±0.8 kcal/mol)

Reactions of FCOC(F)Br.NC(N)=C(F)Cl
* F.N=C(N)[C@@](F)(Cl)CO[C@@H](F)Br, ΔE -19.0 kcal/mol; Ea = 56.2 kcal/mol
* N=C(N)C(F)(Cl)CF.OC(F)Br, ΔE -17.9 kcal/mol; Ea = 66.5 kcal/mol
* N[C-]([NH3+])[C@@](F)(Cl)[C@H](F)O[C@@H](F)Br, ΔE 28.1 kcal/mol; Ea = 75.1 kcal/mol  (addition)
* FCO[C@@](F)(Br)[C@@H](F)Cl.N[C]N, ΔE 17.1 kcal/mol; Ea = 76.0 kcal/mol


Reactions of CC/C(CBr)=C(/O)C(C)(C)F
* Br.C=C(CC)C(=O)C(C)(C)F, ΔE 10.2 kcal/mol; Ea = 17.7 kcal/mol  (loss of hydrogen bromide)
* CCC(CBr)C(=O)C(C)(C)F, ΔE -10.4 kcal/mol; Ea = 61.5 kcal/mol  ([1,3] hydrogen shift)
* C=C(C)/C(O)=C(\CC)CBr.F, ΔE 16.2 kcal/mol; Ea = 62.6 kcal/mol  (loss of hydrogen fluoride)
* CCC(F)(CBr)C(O)=C(C)C, ΔE 6.1 kcal/mol; Ea = 66.9 kcal/mol  ([1,3] shift of a group)
* C/C=C(/CBr)C(O)=C(C)C.F, ΔE 13.6 kcal/mol; Ea = 80.2 kcal/mol  (loss of hydrogen fluoride)